Computed reactions, easiest found (gas phase, electronic energies; ±0.6 kcal/mol)

Reactant: C[C@@H]1[C@@]2(C)CN(O)[C@@]12C
Product: C=C(C)C(C)/C(C)=N/O
Reaction energy: -27.7 kcal/mol
Barrier: 36.2 kcal/mol

Reactant: C[C@@H]1[C@@]2(C)CN(O)[C@@]12C
Product: CC1=C(C)C1(C)CNO
Reaction energy: 15.1 kcal/mol
Barrier: 61.1 kcal/mol